Easiest reactions found, calculated (electronic energies, gas phase; reactants and products apart; machine-learned potential, ±2 kJ/mol)

C/C=C1/CCC(=O)C(=O)O1
1. C=C[C@@]12CCC(=O)[C@]1(O)O2; barrier 204 kJ/mol   reaction energy 80 kJ/mol
2. CC1OC(=C=O)CCC1=O; barrier 236 kJ/mol   reaction energy 96 kJ/mol  ([3,3] sigmatropic shift)
3. C=CC(=O)CCC(=O)C=O; barrier 304 kJ/mol   reaction energy 56 kJ/mol
4. C/C=C(\O)CC=C=O.[C-]#[O+]; barrier 308 kJ/mol   reaction energy 104 kJ/mol  (loss of carbon monoxide)


C#CC#N.O=CO
1. C#CC(=N)OC=O; barrier 111 kJ/mol   reaction energy 7 kJ/mol  (addition)
2. N#C/C=C/OC=O; barrier 123 kJ/mol   reaction energy -125 kJ/mol  (addition)
3. C=C(C#N)OC=O; barrier 147 kJ/mol   reaction energy -101 kJ/mol  (addition)
4. OC1N=C=C=CO1; barrier 217 kJ/mol   reaction energy 204 kJ/mol  ([4+2] cycloaddition)
5. N=C=C=COC=O; barrier 260 kJ/mol   reaction energy 36 kJ/mol  (addition)
6. O=CN=C=C=CO; barrier 289 kJ/mol   reaction energy 45 kJ/mol
7. N=C=C=CC(=O)O; barrier 335 kJ/mol   reaction energy -19 kJ/mol  (addition)


CSC(=O)CCC=O
1. CSC1(O)CC=CO1; barrier 199 kJ/mol   reaction energy 63 kJ/mol
2. CSC1=CCC(O)O1; barrier 208 kJ/mol   reaction energy 60 kJ/mol
3. CSC1CCC(=O)O1; barrier 270 kJ/mol   reaction energy -35 kJ/mol
4. CS.O=C=CCC=O; barrier 289 kJ/mol   reaction energy 156 kJ/mol  (loss of methanethiol)
5. CSC(=O)C/C=C\O; barrier 306 kJ/mol   reaction energy 34 kJ/mol  ([1,3] hydrogen shift)
6. CS/C(O)=C/CC=O; barrier 309 kJ/mol   reaction energy 76 kJ/mol  ([1,3] hydrogen shift)
7. C=CC(=O)SC.C=O; barrier 338 kJ/mol   reaction energy 134 kJ/mol  (loss of formaldehyde)